Computed reactions and their energies (gas phase, no zero-point energy; reactants and products apart; closed-shell steps only; machine-learned potential)

Start: CN[C@@H]1N[C@@H]1C.N=C1C=NCO1
1. CN[C@H]1[C@@H](C)N1[C@]1(N)C=NCO1; ΔE = -12.8 ± 0.8 kcal/mol  (addition)
Start: C=C1ONC1C.Cc1cc(F)n[nH]1
1. C=C1NN=C(F)[C@@H]1[C@@]1(C)ON[C@@H]1C; ΔE = -1.3 ± 0.9 kcal/mol  (addition)
2. CC1=NN=C(F)[C@@H]1C[C@@H]1ON[C@@H]1C; ΔE = -2.5 ± 0.9 kcal/mol  (addition)
Start: C=C=C(O)OC.ON1CCC1Br
1. CO/C(O)=C\CON1CCC1Br; ΔE = -32.4 ± 0.8 kcal/mol  (addition)
Start: C=NC1=C(C)C(C)N1
1. C=NC(=N)/C(C)=C/C; ΔE = -16.6 ± 0.6 kcal/mol  (ring opening)
2. C=C1/C(=N\C)NC1C; ΔE = -6.5 ± 0.6 kcal/mol  ([1,5] hydrogen shift)
3. C[C@@H]1NC2=NC[C@@]21C; ΔE = 27.5 ± 0.6 kcal/mol  (ring closure (ring of 4))
4. C=C1/C(=N/C)NC1C; ΔE = -7.3 ± 0.6 kcal/mol  ([1,5] hydrogen shift)
5. C/N=C1/NC(C)=C1C; ΔE = -4.7 ± 0.6 kcal/mol  ([1,5] hydrogen shift)
Start: C#C/C(=C/C)OCF
1. C=C=C=CC.O=CF; ΔE = 5.1 ± 0.6 kcal/mol
2. C#C[C-](CC)/[O+]=C/F; ΔE = 49.1 ± 2.1 kcal/mol  ([1,4] hydrogen shift)
3. C/C=C1C=C/1OCF; ΔE = 24.8 ± 0.6 kcal/mol
Start: CSC1=C(C)OCC1C
1. CSC(C(C)=O)=C(C)C; ΔE = -0.7 ± 0.6 kcal/mol
2. C=C(C)C(SC)C(C)=O; ΔE = 2.1 ± 0.6 kcal/mol